Calculated reaction path (gas phase, electronic energies; ±0.6 kcal/mol)

C#CC(C)/C(Cl)=C/C → C=C[C@@]1(Cl)C(=C)[C@H]1C

17
reactant, positions in Å
C -0.9 0.7 3.0
C -0.3 0.2 2.1
C 0.3 -0.6 1.0
C -0.5 -1.8 0.6
C 0.6 0.4 -0.1
Cl 1.8 1.6 0.3
C 0.1 0.3 -1.3
C 0.4 1.3 -2.5
H -1.4 1.2 3.8
H 1.3 -0.9 1.4
H -1.5 -1.4 0.3
H -0.7 -2.4 1.5
H -0.0 -2.3 -0.2
H -0.6 -0.4 -1.5
H 1.2 2.0 -2.2
H 0.8 0.7 -3.3
H -0.5 1.8 -2.8

17
transition state, 54.2 kcal/mol above the reactant
C -1.0 1.3 1.0
C -0.3 0.3 1.3
C 0.7 -0.8 0.9
C 0.0 -2.1 0.7
C 1.1 -0.0 -0.3
Cl 2.3 1.2 -0.1
C 0.1 0.2 -1.3
C -0.3 1.6 -1.6
H -1.7 1.9 1.6
H 1.5 -0.9 1.6
H -0.8 -2.1 0.0
H -0.3 -2.5 1.6
H 0.8 -2.8 0.3
H -0.6 -0.5 -1.4
H 0.5 2.3 -1.6
H -1.1 1.7 -2.3
H -0.8 1.7 -0.3

17
product, 6.5 kcal/mol relative to the reactant
C -1.2 1.3 1.8
C -0.3 0.6 1.1
C 0.5 -0.6 0.9
C -0.1 -1.9 0.6
C 0.6 0.5 -0.1
Cl 2.1 1.5 -0.0
C -0.0 0.4 -1.4
C 0.5 0.9 -2.6
H -1.6 0.9 2.7
H 1.4 -0.7 1.5
H -1.0 -1.8 0.1
H -0.3 -2.5 1.6
H 0.6 -2.6 0.0
H -0.9 -0.2 -1.4
H 1.4 1.5 -2.6
H -0.1 0.7 -3.5
H -1.5 2.3 1.4

Bond lengths, start to saddle to product (Å; atoms in order): C8–H17 1.09, 1.47, 4.64; C1–H17 5.92, 1.36, 1.08; C2–C5 2.45, 2.13, 1.47